Isomers by computed energy, kcal/mol (gas phase, no zero-point energy; best shapes found; ±0.7 kcal/mol)

isomer,energy
O=C1C=C2NC2CSC1,0.0
O=C1C#CNCCSC1,8.1
NC1C#CC(=O)CSC1,10.0
OC1=C=C=NCCSC1,10.3
NC1C#CC(O)=CSC1,19.6
O/C1=C/SCCNC#C1,21.5
OC1=C=C2NC2CSC1,40.7